[1,3] shift of a group, calculated (gas phase, no zero-point energy; closed-shell steps only; machine-learned potential)

barrier, reaction energy in kcal/mol
- CN1C=C(NO)CO1 → CN1OCC(=N)C1O: 28.7 ± 0.6, -44.2 ± 0.6
- CB1[C@@H](C)[C@@]1(F)C=N → CB1NC=C(F)C1C: 29.6 ± 0.6, -64.6 ± 0.6
- OC1CC1=C=S → OC1CC#CS1: 54.7 ± 0.5, 35.8 ± 0.5
- C=C1OC(Br)=NCC(C)O1 → CC1CN=C(Br)CC(=O)O1: 58.0 ± 0.7, -28.1 ± 0.7
- [BH2-]1C2NCC[S+]12 → [BH2-]1SC1[NH+]1CC1: 67.8 ± 2.0, 34.1 ± 0.4
- O=C(C#CBr)C(=O)C1CO1 → O=C(Br)C#CC(=O)C1CO1: 76.1 ± 0.7, -13.4 ± 0.7